Lowest calculated barriers found (gas phase, electronic energies; products apart; closed-shell steps only; machine-learned potential)

Start: C=C(Cl)C(S)=C1CC1
1. SC1=C(Cl)CC12CC2; barrier 1.67 ± 0.03 eV, reaction energy -0.16 ± 0.02 eV  (ring closure (ring of 4))
2. C=C1CCC(Cl)=C1S; barrier 1.72 ± 0.09 eV, reaction energy -1.71 ± 0.03 eV  ([1,5] shift of a group)
3. C=C(C)C(=S)C(=C)Cl; barrier 2.00 ± 0.03 eV, reaction energy -0.84 ± 0.02 eV
4. C/C(Cl)=C(\S)C1=CC1; barrier 3.19 ± 0.02 eV, reaction energy 0.52 ± 0.02 eV  ([1,5] hydrogen shift)

Start: CCN1CCC(O)O1
1. CCN(O)CCC=O; barrier 1.83 ± 0.02 eV, reaction energy 0.38 ± 0.02 eV
2. CCNCCC(=O)O; barrier 2.46 ± 0.09 eV, reaction energy -2.07 ± 0.02 eV
3. C/C=N/CCC(O)O; barrier 2.47 ± 0.02 eV, reaction energy -1.30 ± 0.02 eV
4. CCN1CC=CO1.O; barrier 2.95 ± 0.02 eV, reaction energy 0.87 ± 0.02 eV  (loss of water)
5. C=C.OC1CCNO1; barrier 3.13 ± 0.02 eV, reaction energy 1.03 ± 0.02 eV  (loss of ethylene)
6. CCN(CC)OC=O; barrier 3.83 ± 0.03 eV, reaction energy -0.11 ± 0.02 eV

Start: CO[C@@H]1[C@@H](C)CN1OC
1. CO.COC1=NCC1C; barrier 2.83 ± 0.09 eV, reaction energy -1.02 ± 0.03 eV  (loss of methanol)
2. C/C=C/OC.C=NOC; barrier 2.87 ± 0.09 eV, reaction energy 0.57 ± 0.03 eV  (retro-[2+2] cycloaddition)

Start: CC[C@@](C)(F)[C@](C)(N)[C@H](N)O
1. CC[C@@](C)(F)[C@](C)(N)C=O.N; barrier 1.73 ± 0.03 eV, reaction energy 0.43 ± 0.03 eV  (loss of ammonia)
2. CC[C@@](C)(F)[C@](C)(N)C=N.O; barrier 2.55 ± 0.03 eV, reaction energy 0.60 ± 0.03 eV  (loss of water)
3. C=C(CC)[C@](C)(N)[C@H](N)O.F; barrier 2.62 ± 0.04 eV, reaction energy 0.76 ± 0.03 eV  (loss of hydrogen fluoride)
4. CC[C@@](C)(F)[C@H](C)N.N=CO; barrier 4.00 ± 0.03 eV, reaction energy 0.53 ± 0.03 eV

Start: CCCNCC1CN1
1. [CH2-]/[NH+]=C\CNCCC; barrier 2.24 ± 0.03 eV, reaction energy 0.94 ± 0.02 eV  (ring opening)
2. CCCNCCC=N; barrier 2.82 ± 0.09 eV, reaction energy -0.63 ± 0.02 eV
3. CCCNC/C=N/C; barrier 2.95 ± 0.02 eV, reaction energy -0.47 ± 0.02 eV
4. CCCN/C=C/CN; barrier 3.08 ± 0.02 eV, reaction energy -0.61 ± 0.02 eV
5. C=CC.NCC1CN1; barrier 3.17 ± 0.03 eV, reaction energy 0.78 ± 0.02 eV  (loss of propene)
6. C=NCC1CN1.CC; barrier 3.84 ± 0.09 eV, reaction energy 0.83 ± 0.02 eV  (loss of ethane)
7. C1=NC1.CCCNC; barrier 4.88 ± 0.03 eV, reaction energy 1.51 ± 0.02 eV

Start: C/C(=C\N[O-])[S+]=O
1. C=C(/C=[NH+]\O)S[O-]; barrier 1.82 ± 0.09 eV, reaction energy 1.78 ± 0.09 eV  ([1,5] hydrogen shift)
2. C[C@@]12ON[C@@H]1OS2; barrier 2.41 ± 0.02 eV, reaction energy 1.18 ± 0.02 eV